Isomers by computed energy, kcal/mol (gas phase, no zero-point energy; best shapes found; from a machine-learned potential)

C=C(C#N)/N=C(/BC)CO  0.0
C=C(BC)/[N+]([O-])=C(/C)C#N  22.5 ± 0.7
C=C(BC)N(O)C(=C)C#N  30.0 ± 0.7
C=C1B(C)N=C=C(C)N1O  34.0 ± 0.7

CC(=N)C=C=C=S  0.0
CC(=N)C#CC=S  4.7 ± 0.5
C=C(N)C#CC=S  6.7 ± 0.5
CC(N)=C=C=C=S  10.6 ± 0.5
CC(=N)C1=CC1=S  10.9 ± 0.5
NC1=C(C=C=S)C1  25.0 ± 0.5
NC1=C(C#CS)C1  36.6 ± 0.5

C[C@H]1[C@H](C)C[C@@H]1C  0.0
C=CC(C)CCC  0.2 ± 0.3
CCC[C@@H]1C[C@H]1C  5.3 ± 0.3

NCC(N)(Cl)C=S  0.0
N[C@@]1(Cl)CN[C@H]1S  8.2 ± 0.5
N[C@@]1(Cl)C[NH2+][C@H]1[S-]  21.6 ± 0.5
[NH3+][C-](Cl)CNC=S  38.3 ± 0.5
[NH3+][C-](Cl)C/N=C/S  54.8 ± 0.5

C=C1OB(C)C1F  0.0
CB/C(F)=C/C=O  21.1 ± 0.5
CBOCC#CF  35.9 ± 0.5
CB/C(F)=C1/CO1  53.0 ± 0.5

NC(=S)/C=C/N(P)S  0.0
N=C1CC(N(P)S)S1  10.4 ± 0.6
N=C(S)/C=C/N(P)S  11.8 ± 0.6
N=C1SC1CN(P)S  22.9 ± 0.6
NC(=S)C/C=[N+](/[PH-])S  23.7 ± 0.6
N/C([S-])=C\C[N+](P)=S  30.9 ± 2.1

C[C@@H]1C(=O)N[C@@H]1CCl  0.0
C/C(=C/CN)C(=O)Cl  7.5 ± 0.6
C[C@@]1(C(=O)Cl)C[C@@H]1N  9.5 ± 0.6
CC(=C=O)C(N)CCl  16.7 ± 0.6
CC1=C(O)NC1CCl  29.4 ± 0.6

CC1COC=C1P(C)C  0.0
C=C(C)C(C=O)P(C)C  1.8 ± 0.6
CC1=C(P(C)C)COC1  1.9 ± 0.6
C=C1COCC1P(C)C  7.1 ± 0.6

CC1=C(C)C(C=S)CC1  0.0
C=C1[C@@H](C)CC[C@@H]1C=S  5.1 ± 0.6
C=C1CCC(CS)C1=C  5.2 ± 0.6
C=C1[C@@H]2CC[C@@]1(C)[C@@H]2S  17.5 ± 0.6

C/C=C(\C)[C@@H]1C(=O)S[Si@@H]1C  0.0
C=[SiH]SC(=O)/C=C(\C)CC  42.0 ± 0.7
C=[SiH]S/C(O)=C/C(C)=C/C  54.3 ± 0.7
C=[SiH]C(C(=O)S)/C(C)=C/C  54.9 ± 0.7